Easiest reactions found, calculated (gas phase, electronic energies; products apart; closed-shell steps only)

reaction, reaction energy, barrier (kJ/mol)
C=C(CCC)CCCl>>C=CC(=C)CCC.Cl,64 ± 2,246 ± 2
C=C(CCC)CCCl>>C=C.C=C(C)CCCl,105 ± 2,249 ± 2
C=C(CCC)CCCl>>CCC[C@@H]1C[C@H]1CCl,25 ± 2,318 ± 9